Retro-[2+2] cycloaddition: 6 computed examples (gas phase, no zero-point energy; products apart; closed-shell steps only)

barrier, reaction energy in kcal/mol
C=C(N)C1(CP)CN=N1 | C=C(N)C(=C)CP.N#N | 29.4 ± 2.1 | -56.9 ± 0.6
CN1C(=S)OC1(F)S | C/N=C(\F)S.O=C=S | 31.4 ± 0.6 | -16.1 ± 0.6
CC1=C(/C=N/C2C=NO2)N1 | C#N.CC1=C(/C=N/C=O)N1 | 37.3 ± 2.1 | -40.2 ± 0.7
O=C1NCC1(Cl)C#CBr | C=C(Cl)C#CBr.N=C=O | 53.0 ± 0.7 | +4.3 ± 0.6
C[C@@]1(F)C[C@@H](F)C1=O | C=CF.CC(F)=C=O | 54.0 ± 0.6 | +37.8 ± 0.6
C[C@@H]1S[C@@H](CO)[C@@H]1N | C/C=C\N.OCC=S | 58.1 ± 2.1 | +24.4 ± 0.6